Isomers, calculated energies in kJ/mol (electronic energies, gas phase; best shapes found)

| isomer | energy |
|---|---|
| CC(=O)OCC(=O)[O-] | 0 |
| C=C([O-])OCC(=O)O | 82 ± 1 |
| O=C1CC([O-])(O)CO1 | 83 ± 1 |
| CC(=O)O/C=C(\[O-])O | 114 ± 1 |
| CC1(O)OC=C([O-])O1 | 149 ± 2 |

| isomer | energy |
|---|---|
| N=CC1=C(Br)[C@@H](N)CC[C@@H]1Cl | 0 |
| CC/C(Cl)=C(C=N)\C(Br)=C\N | 63 ± 3 |
| N=C[C@H]1[C@@H](Cl)CC[C@@H]2N[C@@]21Br | 69 ± 3 |
| N=CCCC(Cl)/C(C=N)=C/Br | 88 ± 3 |

| isomer | energy |
|---|---|
| CCC(C=O)CO | 0 |
| C=C(CO)C(C)O | 35 ± 1 |
| CC=C(CO)CO | 45 ± 1 |

| isomer | energy |
|---|---|
| C#CC(Cl)=C1CC1 | 0 |
| C=C=C(Cl)C1=CC1 | 55 ± 2 |
| ClC1=CC1=C1CC1 | 110 ± 2 |